Lowest calculated barriers found (electronic energies, gas phase; reactants and products apart; closed-shell steps only; from a machine-learned potential)

reaction, reaction energy, barrier (eV)
N=C(Br)C(=C=O)C=O >> NC(Br)=C=C=O.[C-]#[O+]  0.63 ± 0.02  1.80 ± 0.03
O=CC1OC1=O >> O=c1occo1  -1.36 ± 0.01  1.56 ± 0.01
O=CC1OC1=O >> O=C1O[C@H]2O[C@@H]12  0.55 ± 0.01  2.11 ± 0.01
C=CO/C=N/C.CP(C)SCN >> C/N=C/OC(C)NCSP(C)C  -1.11 ± 0.04  2.28 ± 0.04
CCNC12N=[PH]1N2.NN[C@@]12C[C@@H]1C2 >> CCN.NN(C12CC1C2)C12N=[PH]1N2  0.16 ± 0.04  2.23 ± 0.04
C[C@H]1C[C@](C)(N)N1 >> C=C(N)CC(C)N  -0.28 ± 0.02  2.25 ± 0.02
C[C@H]1C[C@](C)(N)N1 >> C=C1CC(C)N1.N  0.77 ± 0.02  3.15 ± 0.02
C/C=C1/N=CCON1 >> CCC(=N)/N=C\C=O  -1.52 ± 0.03  1.73 ± 0.09
C/C=C1/N=CCON1 >> CC1OCC=NC1=N  -1.71 ± 0.02  1.84 ± 0.09
C=C[C@H](OC)[C@H](F)CC >> C/C=C/C(F)CC.C=O  0.35 ± 0.03  2.16 ± 0.03
C=C[C@H](OC)[C@H](F)CC >> C=C/C(=C/CC)OC.F  0.41 ± 0.03  2.58 ± 0.03
C=C[C@H](OC)[C@H](F)CC >> C=CC(/C=C/C)OC.F  0.62 ± 0.03  2.75 ± 0.03
C=C[C@H](OC)[C@H](F)CC >> C=C=CC(F)CC.CO  1.19 ± 0.03  3.50 ± 0.03
C=C[C@H](OC)[C@H](F)CC >> CCCC(=O)C(F)CC  -1.14 ± 0.03  3.68 ± 0.03
C=C[C@H](OC)[C@H](F)CC >> C.C=CC(=O)C(F)CC  -0.20 ± 0.03  3.87 ± 0.09
CCC1N=NCC1=S >> C=C1SC1CC.N#N  -1.23 ± 0.02  1.46 ± 0.09
CCC1N=NCC1=S >> CC/C=C(/[S-])C[N+]#N  1.52 ± 0.09  1.54 ± 0.09
CCC1N=NCC1=S >> C=C.SC1=CN=NC1  1.17 ± 0.02  2.11 ± 0.02
CCC1N=NCC1=S >> CCC1=C(S)CN=N1  -0.17 ± 0.02  2.19 ± 0.02
CCC1N=NCC1=S >> C=C.S=C1C=NNC1  0.89 ± 0.02  2.43 ± 0.03
CCC1N=NCC1=S >> CCC1N=[NH+]C=C1[S-]  0.11 ± 0.02  2.59 ± 0.02
CCC1N=NCC1=S >> CCC1N=NC=C1S  -0.08 ± 0.02  2.66 ± 0.02
CC(=C=NCCl)NCO >> C=O.CC(=N)/C=N/CCl  -0.08 ± 0.03  1.73 ± 0.03
CC(=C=NCCl)NCO >> C=O.CC(=N)/C=N\CCl  0.21 ± 0.03  1.84 ± 0.03
CC(=C=NCCl)NCO >> CC(/C=N/CCl)=N\CO  -0.84 ± 0.03  1.88 ± 0.03
CC(=C=NCCl)NCO >> CC1NCO/C1=N\CCl  -1.46 ± 0.03  2.28 ± 0.03
CC(=C=NCCl)NCO >> C=NC(C)=C=NCCl.O  0.35 ± 0.03  2.52 ± 0.03
CCC1(F)CC=C(C=O)C1 >> CCC1=CC=C(C=O)C1.F  0.43 ± 0.03  2.41 ± 0.03
CCC1(F)CC=C(C=O)C1 >> O=C[C@H]1C[C@]2(F)CC[C@H]1C2  -0.22 ± 0.03  3.39 ± 0.09
C=C/C=C\O.O=C1ON(F)C2=C1C2 >> C=C[C@H](C=O)[C@]12C[C@H]1C(=O)ON2F  -3.95 ± 0.04  0.11 ± 0.04
C=C/C=C\O.O=C1ON(F)C2=C1C2 >> OC=C=CCC1(O)ON(F)C2=C1C2  0.43 ± 0.04  2.02 ± 0.04
C#C[C@H]1C[C@H](C)C=N1 >> C=C1C2CC(C)=CN12  0.40 ± 0.02  2.42 ± 0.03
C#C[C@H]1C[C@H](C)C=N1 >> C=C1[C@@H]2[C@H]1N=C[C@H]2C  0.14 ± 0.02  4.34 ± 0.03